Loss of methanethiol, calculated barrier and reaction energy (gas phase, electronic energies; products apart; closed-shell steps only; from a machine-learned potential)

(barrier, reaction energy; kcal/mol)
CC[C@@H](C)[C@@](S)(C#N)SC>>CCC(C)C(=S)C#N.CS  38.1 ± 0.7  18.9 ± 0.7
C=C(CCl)CC(O)SC>>C=C(CCl)CC=O.CS  49.0 ± 0.6  14.8 ± 0.6
CS/C=C(\O)SC>>CS.CSC=C=O  51.1 ± 0.5  19.7 ± 0.5
C=C(PC)SC>>C=C=PC.CS  64.4 ± 0.4  33.6 ± 0.4
COC(F)(CN)SC>>CO/C(F)=C/N.CS  66.8 ± 0.6  27.0 ± 0.6
CSN1C(C#N)=CC=CC1F>>CS.N#Cc1cccc(F)n1  77.7 ± 0.8  -12.6 ± 0.8
C=C(PC)SC>>C#CPC.CS  82.7 ± 2.0  36.3 ± 0.4